Computed reactions and barriers (gas phase, electronic energies; products apart; closed-shell steps only)

C/C(=C(/OCF)[OH:3])[CH2:1][NH2:2] → CC(C(OCF)=[O:3])=[CH2:1].[NH3:2] (loss of ammonia): broken C1–N2, O3–H4; formed N2–H4; ΔE -0.54 ± 0.03 eV, barrier 2.08 ± 0.03 eV

C/C(CN)=[C:1](\[OH:2])[O:3]CF → CC(CN)=[C:1]=[O:2].FC[OH:3] (fragmentation): broken C1–O3, O2–H4; formed O3–H4; ΔE 0.68 ± 0.03 eV, barrier 2.17 ± 0.03 eV

C/[C:1](CN)=C(/OCF)[OH:2] → C[CH:1](CN)C(OCF)=[O:2] ([1,3] hydrogen shift): broken O2–H3; formed C1–H3; ΔE -1.11 ± 0.03 eV, barrier 2.34 ± 0.03 eV

C/[C:1](C[NH2:2])=[C:3](\O)OCF → C[C@@:1]1([C@@H:3](O)OCF)C[NH:2]1 (rearrangement): broken N2–H4; formed C1–N2, C3–H4; ΔE 0.26 ± 0.03 eV, barrier 3.68 ± 0.03 eV


CC(C)(P(Cl)C/[CH:2]=[CH:1]\C)[NH2:3] → CC1(C)P(Cl)C[CH2:2][CH:1](C)[NH:3]1 (rearrangement): broken N3–H4; formed C1–N3, C2–H4; ΔE -0.65 ± 0.03 eV, barrier 3.03 ± 0.03 eV


C/N=[C:1]1/[C:2](=O)[CH:3]1[Cl:4] → C/N=[C:1](/[CH:3]=[C:2]=O)[Cl:4] (rearrangement): broken C1–C2, C3–Cl4; formed C1–Cl4; ΔE -2.04 ± 0.02 eV, barrier 0.96 ± 0.02 eV


CCC(/C(C)=[N:3]/C)=[CH:1]\C[NH2:2] → CC/C(=C(\C)[NH:3]C)[CH:1]1C[NH:2]1 (rearrangement): broken N2–H4; formed C1–N2, N3–H4; ΔE 0.70 ± 0.03 eV, barrier 2.27 ± 0.03 eV

C/N=C(C)/[C:2](C[CH3:1])=[CH:3]/CN → C/N=C(\C)[C:2]1([CH2:3]CN)C[CH2:1]1 (rearrangement): broken C1–H4; formed C1–C2, C3–H4; ΔE 0.31 ± 0.03 eV, barrier 3.35 ± 0.09 eV